Isomers by computed energy, kJ/mol (gas phase, no zero-point energy; best shapes found)

CCCC(C=O)C(C)=N  0
CCC[C@H]1C(C)=N[C@H]1O  57 ± 3
C=C1N[C@@H](O)[C@H]1CCC  65 ± 3

---

C/C=C/C=C(/C)CCl  0
C=C(C)/C=C\C(C)Cl  10 ± 2
CC/C=C\C(C)=C\Cl  18 ± 2

---

CN[SiH](S)C#CC(C)(C)N  0
CN[SiH](S)/C=C1/NC1(C)C  40 ± 3
CN1/C(=C/C(C)(C)N)[SiH]1S  93 ± 3

---

CN[C@@]1(C)NCC[C@@H]1C  0
CCCC/N=C(/C)NC  21 ± 3
C=C(NC)NCCCC  37 ± 3

---

C=N[C]/C=C/CC  0
C=N[C]/C=C\CC  2 ± 2
CCC1=CC/1=N/C  14 ± 2
C=NC1=CC1CC  37 ± 2
CC[C@@H]1C2=NC[C@H]21  179 ± 2

---

N=C1CC2CSB1C(=S)C2  0
NC1=CC2CSB1C(=S)C2  7 ± 3
NC1=CC2C=C(S)B1SC2  36 ± 3
[NH+]#C[B-]12SCC3CC1(S)C32  52 ± 3
NC1=[B-]2[S+]=CC(CC2=S)C1  170 ± 9